Calculated reactions, lowest barriers found (electronic energies, gas phase; relative to separate molecules; machine-learned potential)

**CS/C(S)=C\Cl.O=C(Cl)c1cocn1**

| product | reaction energy (kJ/mol) | barrier (kJ/mol) | kind |
|---|---|---|---|
| CSC(=S)[C@@H](Cl)[C@](O)(Cl)c1cocn1 | -76 ± 4 | 87 ± 4 | addition |
| CSC(=S)[C@@H](Cl)[C@@H]1NC(C(=O)Cl)=CO1 | -50 ± 4 | 89 ± 4 | addition |
| CSC(=S)[C@@H](Cl)[C@@]1(C(=O)Cl)COC=N1 | -68 ± 4 | 102 ± 4 | addition |
| CSC(=S)[C@@H](Cl)[C@@H]1OC=N[C@H]1C(=O)Cl | -88 ± 4 | 124 ± 4 | addition |
| CSC(=S)C(Cl)N1COC=C1C(=O)Cl | -7 ± 4 | 145 ± 9 | addition |
| CS/C(=C\Cl)SC1N=C(C(=O)Cl)CO1 | -13 ± 4 | 152 ± 4 | addition |
| CS/C(S)=C(\Cl)C1OCN=C1C(=O)Cl | -13 ± 4 | 218 ± 4 | addition |